Calculated reactions (electronic energies, gas phase; reactants and products apart; closed-shell steps only; ±0.03 eV)

C=CC[C@H](Br)[C@H]1[O:1][C@@H:2]1[NH:3]N → C=CC[C@H](Br)[C@@H]([OH:1])/[CH:2]=[N:3]/N (rearrangement): broken O1–C2, N3–H4; formed O1–H4; reaction energy -0.88 eV, barrier 1.18 eV

C=CC[C@H:1](Br)[C@@H:2]1[C@@H](NN)[O:3]1 → C=CC/[C:1](Br)=[CH:2]\C(NN)[OH:3] (rearrangement): broken C1–H4, C2–O3; formed O3–H4; reaction energy -0.43 eV, barrier 2.80 eV

C=CC[C@H](Br)[C@H]1O[C@@H:1]1N[NH2:2] → C=CC[C@H](Br)[C@H]1O[C-:1]1N[NH3+:2] ([1,3] hydrogen shift): broken C1–H3; formed N2–H3; reaction energy 2.94 eV, barrier 2.98 eV

C=CC[C@H](Br)[C@H:1]1[O:2][C@@H:3]1NN → C=CCC(Br)/[C:1]([OH:2])=[CH:3]/NN (rearrangement): broken C1–H4, O2–C3; formed O2–H4; reaction energy -0.57 eV, barrier 2.99 eV


C=C=C[CH:1]([NH2:2])[S:3]C[NH2:4] → C([S-:3])[NH3+:4].C=C=C[CH:1]=[NH:2] (fragmentation): broken C1–S3, N2–H5; formed N4–H5; reaction energy 1.72 eV, barrier 1.43 eV

C=[C:1]=C[CH:2](N)[S:3][CH2:4]N → C=[CH:1]/C=[CH:2]\N.N[CH:4]=[S:3] (fragmentation): broken C2–S3, C4–H5; formed C1–H5; reaction energy -0.56 eV, barrier 1.46 eV

C=C=CC(N)[S:1][CH2:2][NH2:3] → C=C=CC(N)[SH:1].[CH2:2]=[NH:3] (fragmentation): broken S1–C2, N3–H4; formed S1–H4; reaction energy 0.97 eV, barrier 2.15 eV

NCS[CH:3]([CH:2]=C=[CH2:1])[NH2:4] → C([CH3:1])#[CH:2].NCS[CH:3]=[NH:4] (fragmentation): broken C2–C3, N4–H5; formed C1–H5; reaction energy 0.57 eV, barrier 2.23 eV


NC[NH:2][O:3]C=[O:4].OSC=[NH:1] → C(=[O:3])[OH:4].NC[N-:2]/[NH+:1]=C/SO (exchange): broken N2–O3, N2–H5; formed N1–N2, O4–H5; reaction energy -0.15 eV, barrier 1.46 eV

C([O:4][NH:3]C[NH2:2])=[O:5].N=CS[OH:1] → C(=[O:4])[OH:5].C1[NH:2][NH:3]1.N=CS[OH:1] (loss of formic acid): broken O1–H6, N2–H7, N3–O4, N3–H8; formed O1–H8, H6–O5, N2–N3, N3–H7; reaction energy 0.49 eV, barrier 2.33 eV


C1CO[C:2](=[O:1])O1.CNO[CH:3]=C=O → CNO[C:3](=C=O)[C:2]1([OH:1])OCCO1 (addition): broken C3–H4; formed O1–H4, C2–C3; reaction energy -0.10 eV, barrier 2.44 eV